Partners for [SiH3]c1ccccn1: lowest calculated barriers found (gas phase, electronic energies; reactants and products apart; from a machine-learned potential, ±0.7 kcal/mol)

| partner | products | barrier (kcal/mol) | reaction energy (kcal/mol) |
|---|---|---|---|
| nitrone | CN(Cc1ccccn1)O[SiH3] | 25.7 | -46.8 |
| ozone | [SiH3][C@]12N=CC=C[C@H]1OOO2 | 11.7 | -23.9 |
| pyrrole | C1=CC([SiH2]c2ccccn2)NC1 | 35.0 | -0.6 |
| hydrazine | NN[SiH2]c1ccccn1.[H][H] | 37.6 | -8.6 |
| hydrogen chloride | Cl[SiH2]c1ccccn1.[H][H] | 39.7 | -20.6 |
| dimethylborane | CB(C)[C@H]1C=CC=N[C@@H]1[SiH3] | 23.1 | 0.3 |